Calculated barriers (gas phase, electronic energies; relative to separate molecules; closed-shell steps only; from a machine-learned potential)

reactant: CC1C=CNC=C1
product: C[C@H]1[C@@H]2C=NC[C@H]12
barrier: 299 ± 2 kJ/mol

reactant: CC1C=CNC=C1
product: C[C@H]1[C@H]2C=NC[C@@H]12
barrier: 300 ± 2 kJ/mol

reactant: CC1C=CNC=C1
product: C.c1ccncc1
barrier: 327 ± 2 kJ/mol

reactant: CC1C=CNC=C1
product: CC1=C[C@H]2N[C@H]2C1
barrier: 337 ± 2 kJ/mol

reactant: CC1C=CNC=C1
product: C#C.C/C=C\C=N
barrier: 357 ± 2 kJ/mol

---

reactant: COC1C=CNC=C1
product: COC1C=C[CH-][NH+]=C1
barrier: 181 ± 2 kJ/mol

reactant: COC1C=CNC=C1
product: C1=CCNC=C1.C=O
barrier: 196 ± 2 kJ/mol

reactant: COC1C=CNC=C1
product: CO.c1ccncc1
barrier: 237 ± 2 kJ/mol

reactant: COC1C=CNC=C1
product: CO[C@H]1[C@H]2C=NC[C@H]21
barrier: 299 ± 2 kJ/mol

reactant: COC1C=CNC=C1
product: COC1=C[C@H]2N[C@H]2C1
barrier: 361 ± 2 kJ/mol

---

reactant: COC(F)/C(O)=C(/CO)OP
product: C=C(OP)C(=O)C(F)OC.O
barrier: 147 ± 3 kJ/mol

reactant: COC(F)/C(O)=C(/CO)OP
product: CO[C@H](F)C(=O)[C@@H](CO)OP
barrier: 219 ± 3 kJ/mol

reactant: COC(F)/C(O)=C(/CO)OP
product: CF.O=C/C(O)=C(/CO)OP
barrier: 334 ± 3 kJ/mol

reactant: COC(F)/C(O)=C(/CO)OP
product: COC(F)C(O)=C=CO.OP
barrier: 358 ± 3 kJ/mol

reactant: COC(F)/C(O)=C(/CO)OP
product: COCF.O=C=C(CO)OP
barrier: 488 ± 3 kJ/mol

---

reactant: C=CC(=N)Cl.C[C@H]1[C@@H](C)[C@H]1Cl
product: C[C@H]1[C@@H](C)[C@]1(Cl)C/C=C(\N)Cl
barrier: 192 ± 3 kJ/mol

reactant: C=CC(=N)Cl.C[C@H]1[C@@H](C)[C@H]1Cl
product: C[C@H]1[C@@H](Cl)[C@]1(C)C/C=C(\N)Cl
barrier: 196 ± 3 kJ/mol

reactant: C=CC(=N)Cl.C[C@H]1[C@@H](C)[C@H]1Cl
product: C[C@H]1[C@@H](Cl)[C@H]1CC/C=C(\N)Cl
barrier: 219 ± 3 kJ/mol

---

reactant: C#CCCNO.N#COCS
product: N#C/C(=C\OCS)CCNO
barrier: 190 ± 3 kJ/mol

reactant: C#CCCNO.N#COCS
product: C=C(CCNO)SCOC#N
barrier: 243 ± 3 kJ/mol

---

reactant: CS[C@H](O)[C@@H]1N=CN[C@@H]1C
product: CS.C[C@H]1NC=N[C@H]1C=O
barrier: 200 ± 3 kJ/mol

---

reactant: C[C@]12CCN[C@H]1C2
product: CC1=C(C)NCC1
barrier: 262 ± 2 kJ/mol

reactant: C[C@]12CCN[C@H]1C2
product: C=C1CCNCC1
barrier: 303 ± 9 kJ/mol

reactant: C[C@]12CCN[C@H]1C2
product: C=NC1CC1(C)C
barrier: 334 ± 9 kJ/mol

reactant: C[C@]12CCN[C@H]1C2
product: CC1(C)C=NCC1
barrier: 346 ± 2 kJ/mol

reactant: C[C@]12CCN[C@H]1C2
product: CC1(C)[C@H]2CN[C@H]21
barrier: 362 ± 2 kJ/mol

---

reactant: C=C1OCCC(C)(S)C1=C=O
product: CC1(S)CCOC2=C1C(=O)C2
barrier: 96 ± 3 kJ/mol

reactant: C=C1OCCC(C)(S)C1=C=O
product: CC1=C2C(=O)SC2(C)CCO1
barrier: 150 ± 3 kJ/mol

reactant: C=C1OCCC(C)(S)C1=C=O
product: C=C1OCC[C@]2(C)S[C@]12C=O
barrier: 175 ± 9 kJ/mol

reactant: C=C1OCCC(C)(S)C1=C=O
product: C=C(C=C=O)OCCC(C)=S
barrier: 210 ± 3 kJ/mol

reactant: C=C1OCCC(C)(S)C1=C=O
product: C=C(C#CO)OCCC(C)=S
barrier: 245 ± 3 kJ/mol

reactant: C=C1OCCC(C)(S)C1=C=O
product: C=C1OCCC2(C)SC(O)=C12
barrier: 304 ± 3 kJ/mol

reactant: C=C1OCCC(C)(S)C1=C=O
product: C=C(S)CCOC(C)=C=C=O
barrier: 311 ± 3 kJ/mol

reactant: C=C1OCCC(C)(S)C1=C=O
product: CC1(S)CCCC(=O)C1=C=O
barrier: 322 ± 9 kJ/mol

---

reactant: C/C=C\C(N)N.N#C[C@H]1C[C@H]1F
product: C=C[C@@H](C(=N)[C@H]1C[C@H]1F)C(N)N
barrier: 154 ± 4 kJ/mol

---

reactant: COC(CC=O)/C(C)=C/Br
product: C/C(=C\CC=O)CBr.C=O
barrier: 211 ± 3 kJ/mol

reactant: COC(CC=O)/C(C)=C/Br
product: C/C(=C/CC=O)CBr.C=O
barrier: 224 ± 3 kJ/mol

reactant: COC(CC=O)/C(C)=C/Br
product: COC1=C(C)[C@H](Br)[C@H](O)C1
barrier: 252 ± 3 kJ/mol

reactant: COC(CC=O)/C(C)=C/Br
product: CO[C@H]1C=CO[C@@]1(C)CBr
barrier: 274 ± 3 kJ/mol

reactant: COC(CC=O)/C(C)=C/Br
product: C=C(OC)/C(C)=C/Br.C=O
barrier: 294 ± 3 kJ/mol

reactant: COC(CC=O)/C(C)=C/Br
product: C=C=O.CO/C=C(\C)CBr
barrier: 296 ± 3 kJ/mol

reactant: COC(CC=O)/C(C)=C/Br
product: COC(/C=C\O)/C(C)=C/Br
barrier: 299 ± 3 kJ/mol

reactant: COC(CC=O)/C(C)=C/Br
product: C[C@]1(CBr)CO[C@@H]1CC=O
barrier: 417 ± 3 kJ/mol

---

reactant: CCS/N=C(\Cl)CO
product: CCSNC1(Cl)CO1
barrier: 229 ± 2 kJ/mol

reactant: CCS/N=C(\Cl)CO
product: CCS/N=C1/CO1.Cl
barrier: 229 ± 2 kJ/mol

reactant: CCS/N=C(\Cl)CO
product: C=C.OCC(Cl)N=S
barrier: 261 ± 2 kJ/mol

reactant: CCS/N=C(\Cl)CO
product: C=C.OC/C(Cl)=N/S
barrier: 270 ± 2 kJ/mol

reactant: CCS/N=C(\Cl)CO
product: CCSN/C(Cl)=C/O
barrier: 291 ± 2 kJ/mol

---

reactant: CP(C)C1C=CNC=C1
product: CP(C)[C-]1C=C[NH2+]C=C1
barrier: 241 ± 3 kJ/mol

reactant: CP(C)C1C=CNC=C1
product: CPC.c1ccncc1
barrier: 253 ± 3 kJ/mol

reactant: CP(C)C1C=CNC=C1
product: CP(C)[C@H]1[C@H]2C=NC[C@H]21
barrier: 310 ± 3 kJ/mol

reactant: CP(C)C1C=CNC=C1
product: CP(C)C1=C[CH-][NH+]=CC1
barrier: 327 ± 9 kJ/mol

reactant: CP(C)C1C=CNC=C1
product: C#C.CP(C)/C=C\C=N
barrier: 364 ± 3 kJ/mol